Addition, calculated barrier and reaction energy (gas phase, electronic energies; relative to separate molecules; closed-shell steps only; ±0.8 kcal/mol)

(barrier, reaction energy; kcal/mol)
NOC(=S)Br.OC(=S)OCS → NOC(S)(Br)SC(=O)OCS: 14.9, -9.4
Br.C#CCCS(=O)(=O)Cl → C=C(Br)CCS(=O)(=O)Cl: 35.8, -33.0
C=C1C(=C)C1C.C=CNPC → C=C1C(C)=C1CC(C)NPC: 39.8, -19.9
CS(=O)(=O)Cl.OO → CS(=O)(O)(Cl)OO: 39.9, 28.1
C=CC1N=C1C.O=C=CP1OS1 → C=CC1=N[C@@]1(C)[C@H](C=O)P1OS1: 40.9, -15.6
CS.O=S(=O)(Cl)Cc1cccs1 → CSS(=O)(O)(Cl)Cc1cccs1: 41.8, 34.0
O=S(=O)(Cl)C[SiH3].[SiH4] → O=[SH](Cl)(C[SiH3])O[SiH3]: 42.9, 15.5
F.O=S(=O)(Cl)Cc1ccccc1 → O=S(O)(F)(Cl)Cc1ccccc1: 43.3, 38.9
C1SN2NC12.C=C1PCC1=S → CC1=C(SC23CSN2N3)CP1: 47.0, -25.9
C=CC(=C)C.CS(=O)CS(=O)(=O)Cl → C/C=C(/C)CC(S(C)=O)S(=O)(=O)Cl: 47.0, -22.4
C=CO.O=S(=O)(Cl)CC1CC1 → CC(O)OS(=O)(Cl)=CC1CC1: 47.1, 23.4
N.O=S(=O)(Cl)CC(F)F → NS(=O)(O)(Cl)CC(F)F: 47.8, 27.7
O.O=CCS(=O)(=O)Cl → O=CCS(=O)(O)(O)Cl: 50.5, 39.9
CS.O=S(=O)(Cl)Cc1cccs1 → CSC1CC=C(CS(=O)(=O)Cl)S1: 52.4, -3.5
C=CC=C.O=S(=O)(Cl)CO → C=CCCOCS(=O)(=O)Cl: 52.8, -10.7
C=C1C(=C)C1C.C=CNPC → C=CN(PC)[C@@]1(C)C(=C)[C@@H]1C: 52.9, -28.6
BO.C#CCS(=O)(=O)Cl → BO/C=C/CS(=O)(=O)Cl: 52.9, -31.1
C1=CCC=C1.C=CCS(=O)(=O)Cl → C=CC=S(=O)(Cl)OC1CC=CC1: 53.6, 27.5
C=P.CS(=O)(=O)Cl → C=S(=O)(Cl)OCP: 54.3, 31.5
C=C(C=O)SC.CCC(Br)OBr → CCC(Br)(C/C(=C\O)SC)OBr: 57.8, -17.5
C1=CCC=C1.NCS(=O)(=O)Cl → NC=S(=O)(Cl)OC1CC=CC1: 58.4, 34.0
F.O=S(=O)(Cl)Cc1ccncc1 → O=S(=O)(Cl)CC1(F)C=CN=CC1: 60.7, 20.7
C=C=C=O.C[C@H]1C[C@@H](Br)C1 → C[C@]1(CC=C=O)C[C@H](Br)C1: 62.6, -41.6
COC(=O)CS(=O)(=O)Cl.P → COC(=O)CS(=O)(O)(P)Cl: 64.8, 41.6
C#CCCS(=O)(=O)Cl.C=COC → C#CCC=S(=O)(Cl)OCCOC: 65.5, 35.8